Calculated barriers for different R in [R]c1ccco1 with phosphaethene (addition) (electronic energies, gas phase; relative to separate molecules; lowest routes found; machine-learned potential, ±0.03 eV)

R = 4-aminophenyl: C=P.Nc1ccc(-c2ccco2)cc1 → C=P[C@H]1C=C[C@H](c2ccc(N)cc2)O1

| R | barrier (eV) | reaction energy (eV) |
|---|---|---|
| methylthio | 1.51 | -0.30 |
| phenyl | 1.59 | -0.05 |
| 4-aminophenyl | 1.60 | -0.05 |
| hydroxymethyl | 1.62 | -0.30 |
| carboxymethyl | 1.63 | -0.26 |
| ethyl | 1.64 | -0.20 |
| acetyl | 1.68 | -0.10 |
| cyano | 1.71 | -0.11 |
| dihydroxyboryl | 1.88 | 0.02 |